Calculated reaction energies (gas phase, no zero-point energy; relative to separate molecules; products apart, ions in contact; closed-shell steps only)

CC1N=NCN1.S=C1OP2CC12

| product | reaction energy (kJ/mol) |
|---|---|
| CC1N=NC=[NH+]1.SC1=CC[P-]O1 | 67 ± 9 |


C1=CC12N=N2.C1=CO[SiH2]C1

| product | reaction energy (kJ/mol) |
|---|---|
| C1=CC(N2NC23C=C3)O[SiH2]1 | -102 ± 4 |
| C1=C[C@H]2O[SiH2]C[C@H]2N2N=C12 | -269 ± 4 |
| C1=CO[SiH](N2NC23C=C3)C1 | -192 ± 4 |


C=C1CC(F)N1C#CF

| product | reaction energy (kJ/mol) |
|---|---|
| FC1=[C-][N+]2=C(C1)CC2F | 32 ± 3 |
| C#CCC(F)N=C=CF | -43 ± 3 |


C=NCSC(C)(C)Br

| product | reaction energy (kJ/mol) |
|---|---|
| C=NCBr.CC(C)=S | 69 ± 2 |
| C=NCC(C)(C)SBr | -9 ± 2 |
| C=C(C)Br.C=NCS | 106 ± 2 |


C[Si@H]1[C@H](Cl)[C@@H]2CP21

| product | reaction energy (kJ/mol) |
|---|---|
| C[Si@@H](Cl)[C@@H]1[C@@H]2CP21 | -89 ± 2 |
| C=C1P[Si@@H](C)[C@@H]1Cl | 25 ± 2 |


CC1OCOC2=C1C2

| product | reaction energy (kJ/mol) |
|---|---|
| C/C=C1\CC1=O.C=O | -1 ± 2 |


O=C=C1SC1Br.O=NSCO

| product | reaction energy (kJ/mol) |
|---|---|
| O=NSCO/C(O)=C1\SC1Br | -75 ± 3 |


C1=NC2=C(CS2)O1.CC(=O)N1NO1

| product | reaction energy (kJ/mol) |
|---|---|
| C[C@]1(N2NO2)O[C@]23CSC2=N[C@H]1O3 | -46 ± 4 |
| C=C(O[C@]12CS[C@H]1N=CO2)N1NO1 | -78 ± 4 |